Loss of hydrogen fluoride, calculated barrier and reaction energy (gas phase, electronic energies; products apart; closed-shell steps only; machine-learned potential, ±0.6 kcal/mol)

barrier, reaction energy in kcal/mol
FC1N=C(P)CSN1 → F.PC1=NC=NSC1: 36.9, 3.9
C=C1C(=O)ONC1F → C=C1C=NOC1=O.F: 43.9, -1.0
C[C@H](Br)[C@@H](N)F → CC(Br)C=N.F: 46.3, 16.8
CO/C(CF)=C(\Cl)C(C)(O)F → COC(=C\F)/C(Cl)=C(\C)O.F: 49.4, 11.6
CC1(F)C=CCC1=O → C=C1C=CCC1=O.F: 54.5, 8.3
C=C(CC(C)CC)/N=C(/C)F → C=C=NC(=C)CC(C)CC.F: 57.2, 29.4
CNOCC(C)(F)CN → C=C(CN)CONC.F: 59.0, 17.1
CNOCC(C)(F)CN → CNO/C=C(\C)CN.F: 61.1, 14.2
C=CCC[C@](F)(CO)[C@@H](C)O → C=CCC/C(CO)=C(\C)O.F: 61.9, 8.7
C=NN(C)CF → CN1CC=N1.F: 62.4, 21.1
CC[C@]1(N)CCCC[C@@H]1F → CCC1(N)C=CCCC1.F: 67.5, 15.2
C=C=CC1(F)CC1 → C#CC=C1CC1.F: 71.0, 21.2
C=C=CC1(F)CC1 → C=C=C=C1CC1.F: 77.0, 28.8
CC1=NCC1F → CC1=NC=C1.F: 85.4, 45.1